Calculated barriers for different R in [R]C(C)=C=O with hydrogen bromide (gas phase, no zero-point energy; reactants and products apart; lowest routes found; ±0.5 kcal/mol)

R = bromo: Br.CC(Br)=C=O → CC(Br)Br.[C-]#[O+]

R,barrier / kcal/mol,reaction energy / kcal/mol
H,28.4,-20.5
ethyl,28.8,-22.4
cyclopropyl,30.5,-22.1
chloro,30.8,-24.7
propargyl,31.4,-23.2
bromo,31.7,-23.1
dimethylphosphino,31.9,-16.2
cyanomethyl,32.5,-22.9
ethynyl,35.0,-17.1